C=C=CC(C)C with 13 partners: lowest computed barriers found (electronic energies, gas phase; relative to separate molecules; ±0.5 kcal/mol)

methyl vinyl ether: C=C(C=C(C)C)CCOC, barrier 34 kcal/mol, ΔE -35 kcal/mol
imidazole: C=C1[C@H]2N=C[C@H](N2)[C@H]1C(C)C, barrier 28 kcal/mol, ΔE -14 kcal/mol
dimethylamine: [CH2-]/C(=C/C(C)C)[NH+](C)C, barrier 31 kcal/mol, ΔE 24 kcal/mol
hydrogen sulfide: C/C(S)=C\C(C)C, barrier 50 kcal/mol, ΔE -34 kcal/mol
hydrogen cyanide: C=C(C=N)C=C(C)C, barrier 29 kcal/mol, ΔE -27 kcal/mol
hydrazoic acid: CC(C)/C=C1\CN=NN1, barrier 22 kcal/mol, ΔE -38 kcal/mol
ammonia: [CH2-]/C([NH3+])=C\C(C)C, barrier 37 kcal/mol, ΔE 31 kcal/mol
formonitrile oxide: C=C1ON=CC1C(C)C, barrier 17 kcal/mol, ΔE -61 kcal/mol
cyclopentadiene: C=C1[C@H]2C=C[C@H](C2)[C@@H]1C(C)C, barrier 21 kcal/mol, ΔE -37 kcal/mol
ozone: C=C1OOOC1C(C)C, barrier 4 kcal/mol, ΔE -70 kcal/mol
furan: C=C(C=C(C)C)C1C=COC1, barrier 42 kcal/mol, ΔE -20 kcal/mol
isoprene: C=C1CC=C(C)CC1C(C)C, barrier 25 kcal/mol, ΔE -55 kcal/mol
hydrogen fluoride: C/C(F)=C/C(C)C, barrier 43 kcal/mol, ΔE -26 kcal/mol